Calculated reactions, lowest barriers found (gas phase, electronic energies; reactants and products apart; from a machine-learned potential)

**C/C=C(\O)CF.C=CC1CC1=N**

| product | reaction energy (kcal/mol) | barrier (kcal/mol) | kind |
|---|---|---|---|
| C[C@@H]([C@@H]1CC1=N)[C@H](C)/C(O)=C\F | -19.9 ± 0.8 | 41.9 ± 0.8 | addition |

**CCCSCS**

| product | reaction energy (kcal/mol) | barrier (kcal/mol) | kind |
|---|---|---|---|
| C=S.CCCS | 25.3 ± 0.4 | 41.0 ± 0.4 |  |
| CCC=S.CS | 20.1 ± 0.4 | 69.2 ± 2.0 | loss of methanethiol |
| CCCCSS | -7.0 ± 0.4 | 84.7 ± 0.5 |  |
| C/C=C/S.CS | 21.1 ± 0.4 | 86.2 ± 2.0 | loss of methanethiol |

**CPC(C)(C=S)C(C)=S**

| product | reaction energy (kcal/mol) | barrier (kcal/mol) | kind |
|---|---|---|---|
| C=C=S.CP/C(C)=C\S | 28.1 ± 0.6 | 48.9 ± 0.7 |  |
| C=C1SSCC1(C)PC | -16.1 ± 0.6 | 60.9 ± 0.7 |  |
| C=C(S)C(C)(C=S)PC | 6.2 ± 0.6 | 61.5 ± 0.7 | [1,3] hydrogen shift |

**C#C/N=C(/CCl)C(=C)N**

| product | reaction energy (kcal/mol) | barrier (kcal/mol) | kind |
|---|---|---|---|
| NC1=C(CCl)N=C=CC1 | 1.0 ± 0.7 | 33.7 ± 0.7 | ring closure (ring of 6) |
| C=c1nc(CCl)c(=C)[nH]1 | -44.4 ± 0.6 | 54.0 ± 2.1 |  |